Isomers by computed energy, kcal/mol (electronic energies, gas phase; best shapes found; from a machine-learned potential)

isomer,energy
Cc1ccc(OCN(C)C)o1,0.0
CC#CCC(=O)OCN(C)C,10.8 ± 0.8
CC#C/C=C(/O)OCN(C)C,34.4 ± 0.8
C=C=C1CC1(O)OCN(C)C,56.1 ± 0.8
CC1=C=CC(OCN(C)C)O1,66.7 ± 0.8

---

isomer,energy
C=C(CC)CC(=O)OCC(=O)O,0.0
O=C(O)COC(=O)CC1CCC1,5.2 ± 0.5
OC1(O)CO/C(=C/C2CCC2)O1,37.2 ± 0.5

---

isomer,energy
NCCC(=O)NCCO,0.0
NCCOC(=O)CCN,2.3 ± 0.6
NC/C=C(\O)OCCN,25.1 ± 0.6

---

isomer,energy
NC(=O)C1(O)NCCC1=S,0.0
NCCC(=S)C(=O)C(N)=O,10.4 ± 0.7
N=C(O)C1(O)NCCC1=S,15.4 ± 0.7
C=[NH+]C(O)(C(=C)[S-])C(N)=O,31.5 ± 0.7
NC(=O)[C@@]1(O)N2CC[C@@]21S,32.8 ± 0.7

---

isomer,energy
COC(N=P)NCO,0.0
CNCON(P)C=O,14.1 ± 0.6
COC1NCON1P,22.8 ± 0.6
C=NC(OC)N(O)P,32.5 ± 0.6

---

isomer,energy
O=CC1CCOC1,0.0
C=C(CO)CC=O,6.5 ± 0.3
O/C=C1/CCOC1,8.3 ± 0.3

---

isomer,energy
CN(O)P1CCCC1,0.0
[CH2-][NH+]=P1(O)CCCC1,12.6 ± 0.6
CN1O[PH]12CCCC2,14.5 ± 0.6
C[NH+]([O-])P1CCCC1,17.6 ± 0.6

---

isomer,energy
COC(=O)CN(C)C,0.0
COC1(O)CN(C)C1,26.4 ± 0.6
CO/C(O)=C\N(C)C,29.5 ± 0.6

---

isomer,energy
C=C=C1N=CN(C)CS1,0.0
C=C=C=NCN(C)C=S,16.5 ± 0.6
C=C1C2=NC1N(C)CS2,42.4 ± 0.7
C=C=C1[N-]C[N+](=C)CS1,61.3 ± 2.1

---

isomer,energy
CC(C)COC(=O)CS(C)=O,0.0
CC(C)CO/C(O)=C/S(C)=O,15.7 ± 0.8
CC(C)CO/C([O-])=C/[S+](C)O,15.8 ± 0.8
CC(C)CO/C(O)=C\S(C)=O,26.6 ± 0.8
[CH2-][S+](O)CC(=O)OCC(C)C,29.0 ± 0.8
[CH2-][S+]1CC(O)(OCC(C)C)O1,40.1 ± 0.8